Calculated start, saddle point and product (gas phase, electronic energies; ±2 kJ/mol)

B[C@H]1CCN[C@@H](C)O1 → BC(O)CC/N=C/C

Reactant (Å):
B 1.152 1.064 -2.259
C 0.396 0.835 -0.921
C -1.006 0.266 -1.216
C -1.712 -0.035 0.103
N -0.890 -0.824 1.013
C 0.417 -0.245 1.181
C 1.294 -1.127 2.032
O 1.107 -0.039 -0.049
H 2.131 0.449 -2.533
H 0.696 1.851 -3.030
H 0.248 1.805 -0.415
H -0.910 -0.654 -1.798
H -1.580 0.981 -1.807
H -1.946 0.908 0.603
H -2.653 -0.557 -0.064
H -0.783 -1.766 0.652
H 0.271 0.736 1.654
H 2.280 -0.682 2.139
H 0.847 -1.261 3.014
H 1.407 -2.101 1.558

Transition state (Å), 271 kJ/mol above it:
B 1.799 -1.010 1.848
C 0.714 -0.714 0.773
C -0.709 -0.637 1.371
C -1.741 -0.218 0.320
N -1.236 0.917 -0.470
C -0.303 0.506 -1.349
C 0.294 1.508 -2.274
O 0.973 0.468 -0.012
H 2.805 -0.381 1.908
H 1.600 -1.908 2.608
H 0.751 -1.587 0.096
H -0.708 0.112 2.168
H -0.972 -1.593 1.822
H -2.670 0.072 0.806
H -1.962 -1.063 -0.342
H -0.085 1.136 0.157
H -0.282 -0.535 -1.680
H 1.266 1.181 -2.631
H 0.387 2.467 -1.770
H -0.377 1.631 -3.125

Product (Å), at 46 kJ/mol:
B 1.924 -1.198 2.194
C 0.996 -0.472 1.181
C -0.490 -0.433 1.556
C -1.416 -0.308 0.348
N -0.972 0.746 -0.550
C -0.859 0.453 -1.780
C -0.384 1.437 -2.793
O 1.482 0.820 0.846
H 2.994 -0.765 2.473
H 1.563 -2.248 2.632
H 1.086 -1.150 0.300
H -0.637 0.416 2.225
H -0.767 -1.337 2.102
H -2.421 -0.054 0.693
H -1.473 -1.270 -0.177
H 0.811 1.238 0.292
H -1.102 -0.555 -2.138
H 0.544 1.087 -3.244
H -0.218 2.407 -2.332
H -1.114 1.537 -3.598

Bond lengths, start to saddle to product (Å; atoms in order): N5–H16 1.01, 1.33, 2.03; C6–O8 1.43, 1.85, 3.54; O8–H16 2.65, 1.26, 0.96


C=C=C(NC)SC → C=C[C-](NC)[S+]=C ([1,4] hydrogen shift)

Reactant (Å):
C -1.375 -0.107 -1.619
C -0.571 -0.051 -0.585
C 0.156 0.069 0.503
N 0.311 -0.915 1.486
C -0.307 -2.197 1.211
S 1.010 1.561 0.932
C 0.994 2.411 -0.650
H -1.018 -0.396 -2.600
H -2.430 0.126 -1.528
H 1.275 -0.991 1.778
H 0.037 -2.643 0.272
H -0.090 -2.874 2.033
H -1.386 -2.067 1.146
H 1.488 1.811 -1.410
H 1.541 3.338 -0.498
H -0.023 2.634 -0.955

Transition state (Å), 159 kJ/mol above it:
C -0.937 -0.373 -1.632
C 0.045 0.171 -0.897
C 0.356 0.191 0.465
N 0.198 -0.806 1.356
C -0.592 -1.993 1.109
S 1.164 1.648 0.971
C 1.004 2.489 -0.536
H -0.851 -0.424 -2.710
H -1.869 -0.726 -1.206
H 0.811 -0.808 2.153
H -0.283 -2.494 0.192
H -0.459 -2.672 1.947
H -1.649 -1.745 1.030
H 0.740 1.173 -1.277
H 1.876 3.085 -0.777
H 0.055 2.993 -0.670

Product (Å), at 83 kJ/mol:
C -1.869 -0.224 -1.152
C -0.662 0.351 -0.981
C 0.091 0.284 0.235
N -0.286 -0.620 1.252
C 0.107 -2.010 1.025
S 1.448 1.205 0.533
C 1.643 2.456 -0.519
H -2.371 -0.179 -2.106
H -2.359 -0.731 -0.333
H -0.003 -0.298 2.165
H 1.193 -2.137 0.968
H -0.283 -2.627 1.831
H -0.328 -2.351 0.088
H -0.201 0.878 -1.809
H 2.542 3.028 -0.371
H 0.948 2.685 -1.309

Changing bonds at start, saddle and product (Å; atoms numbered as listed): C7–H14 1.09, 1.53, 2.75; C2–H14 2.90, 1.28, 1.08